[1,2] hydrogen shift, calculated (electronic energies, gas phase; relative to separate molecules; closed-shell steps only; machine-learned potential, ±0.7 kcal/mol)

(barrier; kcal/mol)
C=C1C=NC1.CNCSO | C=C1C=NC1.CNC[SH]=O | 56
CCC1(C(C)(C)N)N=NCO1 | CCC1(C(C)(C)N)[N-][NH+]=CO1 | 61
C/C=N/C#CNC | C/C=N\[C]/C=N\C | 71
CO/C(S)=C(/Cl)C#CN | COC(=[SH+])C(Cl)=C=C[NH-] | 71
C1=NCON=C1 | [C]1C=NCON1 | 78
CN/C=N/C(C)(C)CCCO | [CH2-][NH2+]/C=N/C(C)(C)CCCO | 101